Easiest reactions found, calculated (electronic energies, gas phase; products apart; ±1.9 kJ/mol)

reaction, barrier, reaction energy (kJ/mol)
C=CCC(CC=O)CC(C)=O>>C=CC[C@@H]1C=CO[C@](C)(O)C1,158,+3
C=CCC(CC=O)CC(C)=O>>C=CC/C=C/C(C)=O.C=CO,220,+129
C=CCC(CC=O)CC(C)=O>>C=CC.CC(=O)/C=C\CC=O,232,+96